Calculated reactions, lowest barriers found (gas phase, electronic energies; relative to separate molecules; products apart, ions in contact; closed-shell steps only)

product, barrier, reaction energy (kcal/mol)

Start: N#CCCN=C=O.[CH2-][S+](C)C
C[S+](C)CCCC#N.N#C[O-]	58.6 ± 0.9	-25.3 ± 0.8

* * *

Start: CCC1C=C(OC)O1
CC/C=C/C(=O)OC	21.1 ± 0.3	-40.2 ± 0.3
C=C.COC1C=CO1	71.5 ± 0.3	33.4 ± 0.3

* * *

Start: CC(F)C(=C=CN=O)N=C=S
CC1(F)C(/C=N\O)=C1N=C=S	46.9 ± 0.8	-5.8 ± 0.8
CC(F)C(=C=C=NO)N=C=S	59.1 ± 0.8	-4.0 ± 0.8
CC(F)/C(=C/C#[N+][O-])N=C=S	60.0 ± 0.8	-25.8 ± 0.8
C/C(F)=C(\C=C/N=O)N=C=S	61.2 ± 2.1	-15.6 ± 0.8
CC(F)O/N=C\C#CN=C=S	63.5 ± 0.8	-11.4 ± 0.8
CC(F)C#CC#[N+][O-].N=C=S	63.6 ± 0.8	11.4 ± 0.8
CC(F)/C(C#CN=O)=N/C=S	66.3 ± 0.8	28.9 ± 0.8

* * *

Start: C[C@H]1C=C[C@H]1CO
C/C=C/C=C\CO	34.5 ± 0.3	-12.0 ± 0.3
C/C=C\C=C\CO	36.6 ± 0.3	-12.3 ± 0.3
C[C@H]1C[C@H]2OC[C@@H]12	67.8 ± 0.3	6.0 ± 0.3
C[C@@H]1[C@@H]2CO[C@H]1C2	69.1 ± 0.3	-6.6 ± 0.3
C=O.CC1C=CC1	91.5 ± 0.3	19.1 ± 0.3

* * *

Start: CCCC#COO
C=C.C=C=COO	55.0 ± 0.3	19.6 ± 0.3

* * *

Start: C=C(C)COP(=O)(O)O.C=CC=C
CC1(COP(=O)(O)O)CC=CCC1	25.2 ± 0.9	-44.7 ± 0.9

* * *

Start: O=C1CC2OCN1O2
O=CCC1OC=NO1	67.6 ± 0.6	2.5 ± 0.6
O=C1C=COCN1O	68.2 ± 0.6	-4.8 ± 0.6
OC1=CC2OCN1O2	83.0 ± 0.6	24.0 ± 0.6

* * *

Start: CCC(O)OC#N
CCC=O.N=C=O	18.1 ± 0.5	-10.5 ± 0.5
C/C=C/O.N=C=O	30.2 ± 0.5	-1.8 ± 0.5
C/C=C/OC#N.O	81.5 ± 0.5	21.5 ± 0.5
C[C@H]1C(=N)O[C@@H]1O	87.7 ± 0.5	-2.8 ± 0.5

* * *

Start: BSC(C)(Cl)N1CB1CC
B/[S+]=C(C)/N=[B-](/CC)CCl	48.3 ± 0.7	-30.6 ± 0.7
BSC(C)(Cl)[N+]1=C[BH-]1CC	51.5 ± 0.7	23.9 ± 0.7

* * *

Start: C=CS/C=C\S.CB(C)C1=NNO1
C=CSC(CS)N1N=C(B(C)C)O1	37.7 ± 1.0	-23.0 ± 0.9

* * *

Start: C/C(C#N)=C/C(S)C=O
CC1=CC(C=O)SC1=N	57.6 ± 0.7	-9.3 ± 0.6
C[C@H](C#N)[C@@H]1S[C@H]1C=O	60.1 ± 0.6	-0.3 ± 0.6
CC(=C=N)/C=C(\S)C=O	61.2 ± 0.6	16.6 ± 0.6
CC(=C=NC=O)/C=C/S	63.0 ± 0.6	23.8 ± 0.6
C/C(C#N)=C/C(S)=C\O	64.2 ± 0.6	4.2 ± 0.6
CC1=C=N[C@H]2O[C@@H]1[C@H]2S	81.1 ± 0.7	77.1 ± 0.6

* * *

Start: C/C=C(\C)[C@H](C)[C@](C)(O)CC
C/C=C(\C)C(C)C(C)=O.CC	91.0 ± 0.5	7.9 ± 0.4
C.C/C=C(\C)C(C)C(=O)CC	91.8 ± 0.5	5.5 ± 0.4
CC[C@@]1(C)CC[C@@](C)(O)[C@H]1C	97.3 ± 0.5	-15.0 ± 0.5
C[C@H]1[C@H](C)[C@H](C)C(C)(O)[C@H]1C	109.5 ± 0.5	-15.2 ± 0.5